Calculated reactions, lowest barriers found (gas phase, no zero-point energy; relative to separate molecules; machine-learned potential, ±0.8 kcal/mol)

{"reactant": "CC1PSN1C.ClC1N=CS1", "reactions_kcal_mol": [{"product": "C[C@@H]1PN2[C@@H](S[C@H]2Cl)SN1C", "barrier": 34, "reaction_energy": -29}, {"product": "C[C@@H]1N(C)SP1[C@H]1N[C@@H](Cl)S1", "barrier": 36, "reaction_energy": -25, "type": "addition"}]}